Partners for C1=CC(C2CCC2)CC1: lowest computed barriers found (gas phase, no zero-point energy; relative to separate molecules; from a machine-learned potential, ±2 kJ/mol)

| partner | products | barrier (kJ/mol) | reaction energy (kJ/mol) |
|---|---|---|---|
| ozone | C1CC([C@@H]2CC[C@@H]3OOO[C@@H]32)C1 | -1 | -256 |
| formic acid | O=CO[C@@H]1CCC[C@@H]1C1CCC1 | 133 | -66 |
| hydrogen chloride | Cl[C@@H]1CC[C@@H](C2CCC2)C1 | 143 | -79 |
| methanethiol | CS[C@@H]1CCC[C@H]1C1CCC1 | 182 | -94 |
| methanol | CO[C@@H]1CCC[C@H]1C1CCC1 | 219 | -67 |